Easiest reactions found, calculated (gas phase, no zero-point energy; products apart; ±0.5 kcal/mol)

Start: CC(=O)CCC(C=O)CC(=O)O
1. CC1=CC[C@@H](CC(=O)O)[C@@H](O)O1; ΔE 0 kcal/mol, barrier 37 kcal/mol
2. C[C@@]1(O)CC[C@H](C=O)C=C(O)O1; ΔE +23 kcal/mol, barrier 43 kcal/mol
3. CC(=O)CCC1=COC(O)(O)C1; ΔE +15 kcal/mol, barrier 51 kcal/mol
4. C=C(O)CCC(C=O)CC(=O)O; ΔE +12 kcal/mol, barrier 70 kcal/mol  ([1,3] hydrogen shift)
5. CC(=O)CCC(C)C=O.O=C=O; ΔE -5 kcal/mol, barrier 77 kcal/mol  (loss of carbon dioxide)
6. CC(=O)CCC(C=O)C=C=O.O; ΔE +38 kcal/mol, barrier 82 kcal/mol  (loss of water)
7. C=C=O.CCC(C=O)CC(=O)O; ΔE +28 kcal/mol, barrier 91 kcal/mol  (loss of ketene)